Isomers by computed energy, kJ/mol (gas phase, no zero-point energy; best shapes found)

| isomer | energy |
|---|---|
| N#C[C@@H]1[C@@H](N)[C@@H]1S | 0 |
| N=C=CC(S)C=N | 67 ± 2 |
| N=C=CC(N)C=S | 79 ± 2 |

| isomer | energy |
|---|---|
| CC(F)CC(=O)C(O)(O)F | 0 |
| C[C@@H](F)C[C@]1(O)O[C@]1(O)F | 86 ± 3 |
| C[C@@H](F)C[C@]1(O)O[C@@]1(O)F | 96 ± 3 |

| isomer | energy |
|---|---|
| CC#CCC(C)OC(=O)CS(C)=O | 0 |
| CC#CCC(C)O/C([O-])=C/[S+](C)O | 66 ± 4 |
| CC#CCC(C)O/C([O-])=C\[S+](C)O | 72 ± 4 |
| [CH2-][S+](O)CC(=O)OC(C)CC#CC | 123 ± 4 |
| [CH2-][S+]1CC(O)(OC(C)CC#CC)O1 | 171 ± 4 |

| isomer | energy |
|---|---|
| C[C@@H]1S[C@](C)(Br)C(Cl)=C1Br | 0 |
| C[C@@H]1S[C@@](C)(Cl)C(Br)=C1Br | 6 ± 3 |
| CC(=S)/C(Br)=C(/Br)C(C)Cl | 83 ± 3 |
| C/C=C(\Br)C(Cl)(Br)C(C)=S | 106 ± 3 |

| isomer | energy |
|---|---|
| C/N=C1/CCC1C | 0 |
| C=NCC/C=C/C | 5 ± 2 |
| C/C=C1/CCN1C | 35 ± 2 |

| isomer | energy |
|---|---|
| CC[C@@]1(O)O[C@H]2CC[C@@H]1CC2 | 0 |
| C=CCCC(C)OC(=O)CC | 40 ± 2 |
| CCC(=O)OC(C)CC1CC1 | 63 ± 2 |
| CC[C@@]1(O)CC=CC[C@@H](C)O1 | 68 ± 2 |

| isomer | energy |
|---|---|
| CC(=O)OC(C)CP(C)C | 0 |
| CC(=O)CP(C)CC(C)O | 57 ± 3 |
| C=C(O)OC(C)CP(C)C | 111 ± 3 |

| isomer | energy |
|---|---|
| CC1=C(Br)CCO1 | 0 |
| CC(=O)C1(Br)CC1 | 14 ± 2 |
| C=C(O)C1(Br)CC1 | 71 ± 2 |
| C[C@@]1(O)[C@H]2C[C@]21Br | 151 ± 2 |

| isomer | energy |
|---|---|
| CC(=O)CC(=O)OC(C)CC#N | 0 |
| C/C(O)=C\C(=O)OC(C)CC#N | 23 ± 4 |
| CC(=O)CC(=O)OC(C)C=C=N | 111 ± 4 |
| C=C1C[C@@](O)(O[C@H](C)CC#N)O1 | 148 ± 4 |
| CC(=O)C[C@@]1(O)N=C=C[C@@H](C)O1 | 270 ± 4 |

| isomer | energy |
|---|---|
| C[C@@H]1N[C@H](N)[C@@H](O)O1 | 0 |
| C/C=N\C(N)C(O)O | 35 ± 2 |
| C[C@@H](O)N[C@H](N)C=O | 35 ± 2 |
| C=COC(O)C(N)N | 56 ± 2 |
| C[C@H](N)O[C@H](O)C=N | 60 ± 2 |